Computed reactions, easiest found (gas phase, no zero-point energy; reactants and products apart; closed-shell steps only)

reaction, barrier, reaction energy (kcal/mol)
CC(N)O[SiH3].NC/C(N)=C/O -> C=C(N)CN.CC(N)O[SiH2]O | 49 ± 1 | -46 ± 1
O[C@@]12O[C@]1(ON=S)C(=S)S2 -> O=C(O)C(=O)C(=S)SN=S | 8 ± 1 | -70 ± 2
O[C@@]12O[C@]1(ON=S)C(=S)S2 -> O=C1SC(=S)C1=O.O=NS | 11 ± 1 | -34 ± 1
O[C@@]12O[C@]1(ON=S)C(=S)S2 -> Oc1oc(ON=S)c([S-])[s+]1 | 23 ± 1 | -13 ± 1
C#CC1=C=C(N)C(C)CC1 -> C#CC#C/C(N)=C\C.C=C | 50 ± 1 | 22 ± 1
C#CC1=C=C(N)C(C)CC1 -> C#CC(=C=CN)C/C=C\C | 65 ± 1 | 4 ± 1
C#CC1=C=C(N)C(C)CC1 -> C=C1C2=C=C(N)[C@@H](C)C[C@@H]12 | 81 ± 2 | 23 ± 1
C#CC1=C=C(N)C(C)CC1 -> C#CC(=C=C=N)CCCC | 94 ± 1 | 5 ± 1
CC(C)[C@@H](N)[C@H](C)[C@@H](C)N -> C/C=C(\C)C(N)C(C)C.N | 77 ± 1 | 12 ± 1
CC(C)[C@@H](N)[C@H](C)[C@@H](C)N -> C=CC.C[C@@H](N)[C@@H](C)CN | 112 ± 1 | 24 ± 1
CC(C)[C@@H](N)[C@H](C)[C@@H](C)N -> C.C/C(=C/N)C(N)C(C)C | 113 ± 1 | 15 ± 1
COC(=C=CCS)C=O -> C#CC(C=O)OC.C=S | 50 ± 1 | 37 ± 1
COC(=C=CCS)C=O -> C=O.O=CC#CCCS | 55 ± 1 | 14 ± 1
COC(=C=CCS)C=O -> COC(C=O)C1=CCS1 | 73 ± 1 | -9 ± 1
COC(=C=CCS)C=O -> C/C(=C/CS)C(=O)C=O | 73 ± 2 | -30 ± 1
CC(=N)[C@@H]1C=C[C@@H](N)O1 -> CC(=N)C(O)/C=C\C=N | 49 ± 1 | 9 ± 1
CC(=N)[C@@H]1C=C[C@@H](N)O1 -> CC(=N)c1ccco1.N | 56 ± 1 | -2 ± 1
CC(=N)[C@@H]1C=C[C@@H](N)O1 -> CC(=N)[C@@H]1C=[C-][C@@H]([NH3+])O1 | 76 ± 1 | 68 ± 1
CC(=N)[C@@H]1C=C[C@@H](N)O1 -> C=CC(OC=N)C(C)=N | 89 ± 1 | 10 ± 1
CC(=N)[C@@H]1C=C[C@@H](N)O1 -> C.N#C[C@@H]1C=C[C@@H](N)O1 | 101 ± 1 | 10 ± 1
C[C@@]1(F)[SiH2][C@@]1(Br)C#N -> C=C(F)[SiH2]C(Br)=C=N | 34 ± 1 | 0 ± 1
C[C@@]1(F)[SiH2][C@@]1(Br)C#N -> CC(F)(Br)C(=[SiH2])C#N | 34 ± 2 | -7 ± 1
C[C@@]1(F)[SiH2][C@@]1(Br)C#N -> C/C([SiH2]F)=C(/Br)C#N | 48 ± 2 | -68 ± 1
C[C@@]1(F)[SiH2][C@@]1(Br)C#N -> C[C@@]1(F)[Si@H]2C(=N)[C@]21Br | 62 ± 1 | 19 ± 1
C=C1C(=C)C1(S)CC(=O)C=S -> O=C1C[C@@]2(S)C3=C2C[C@H]1SC3 | 16 ± 1 | -20 ± 1
C=C1C(=C)C1(S)CC(=O)C=S -> C=C=C(C)C(=S)CC(=O)C=S | 49 ± 1 | -22 ± 1
C=C1C(=C)C1(S)CC(=O)C=S -> C=C1C(=C)C1(S)/C=C(\O)C=S | 73 ± 1 | 0 ± 1